Computed barriers for different R in [R]C(O)C[SiH3] (loss of water) (gas phase, no zero-point energy; products apart; closed-shell steps only; lowest routes found; machine-learned potential, ±0.5 kcal/mol)

R = chloromethyl: OC(C[SiH3])CCl → O.[SiH3]/C=C/CCl

R,barrier / kcal/mol,reaction energy / kcal/mol
cyclopropyl,64,+14
chloromethyl,68,+16
H,65,+12
trifluoromethoxy,71,+19
formyl,72,+12
2-thienyl,64,+10